Loss of methanethiol, calculated barrier and reaction energy (gas phase, no zero-point energy; products apart; closed-shell steps only; ±0.6 kcal/mol)

barrier, reaction energy in kcal/mol
CNC(O)(CS)SC | CNC(=O)CS.CS | 28.2 | -4.3
CS[C@@H](N)[C@H]1CCS1 | CS.N=CC1CCS1 | 49.1 | 20.5
OC/C(S)=C/CCS | C=CC(=S)CO.CS | 63.1 | 19.3
CS[C@@H]1CC[C@H](O)O1 | CS.OC1CC=CO1 | 66.3 | 24.3
CSC(F)CCN(O)P | CS.ON(P)C/C=C/F | 73.2 | 27.0